Loss of fluoromethane: 6 computed examples (gas phase, electronic energies; products apart; closed-shell steps only)

reaction energy in kJ/mol
N[C@H](CF)[C@@H]1CO1 | CF.N=CC1CO1 | 94 ± 2
CC(C)(C)C(=N)CF | CC(C)(C)C#N.CF | 23 ± 2
N=CCF | C#N.CF | 38 ± 1
N=C(CF)CCl | CF.N#CCCl | 52 ± 2
CC(=N)F | CF.[C-]#[NH+] | 170 ± 1
CCO/C=C(\P)CF | CCOC=C=P.CF | 140 ± 2